[1,3] hydrogen shift, calculated barrier (gas phase, electronic energies; closed-shell steps only; from a machine-learned potential)

(barrier; kcal/mol)
COC1=NC(C)=C=C1 | C=C1C=CC(OC)=N1 | 28.9 ± 2.1
CS(=O)(=O)[C@@H]1CC[C@@H](Cl)C1 | CS(=O)(O)=C1CCC(Cl)C1 | 66.8 ± 0.7
CC(N)(Cl)/N=C/O | CC(N)(Cl)NC=O | 37.2 ± 0.5
ClC=C=C1NCCCO1 | Cl/C=C\C1=NCCCO1 | 33.4 ± 0.6
CC(=O)[C@@H]1CC[C@@H](S(C)(=O)=O)C1 | CC(=O)C1CCC(=S(C)(=O)O)C1 | 72.4 ± 0.8
Nc1ccc(C2CCCC2)cc1 | N=C1C=CC(C2CCCC2)=CC1 | 81.9 ± 0.8
CNC/C(N)=C/C#N | CNCC(=N)CC#N | 69.1 ± 0.6
SC1=CCCCS1 | S=C1CCCCS1 | 51.5 ± 0.5
C=C1CC(C=O)=NC1C | CC1=C(C)N=C(C=O)C1 | 102.5 ± 2.1
CC1=NC(O)C(=C=S)CC1 | C=C1CCC(=C=S)C(O)N1 | 66.4 ± 0.7
CNCCCC=S | CNCC/C=C/S | 58.6 ± 0.5
NC1=C(Cl)NC(=O)OC1 | NC1=C(Cl)N=C(O)OC1 | 48.1 ± 0.6
C=NC(S)C(C)=O | C=[NH+]C([S-])C(C)=O | 33.2 ± 0.5
C=C(C)NCC(C)(N)O | C=C(C)NCC([CH2-])([NH3+])O | 77.6 ± 0.6
CSN1CCCC1S | CS[NH+]1CCCC1[S-] | 32.6 ± 0.6